Lowest calculated barriers found (gas phase, no zero-point energy; products apart; machine-learned potential)

reaction, barrier, reaction energy (kJ/mol)
CCC[C@]12CC[C@H]1S2>>CCCC1=C(S)CC1  222 ± 9  5 ± 2
CCC[C@]12CC[C@H]1S2>>CC/C=C1/CCC1S  240 ± 2  12 ± 2
CCC[C@]12CC[C@H]1S2>>CCCC1=CCC1S  246 ± 2  19 ± 2
CCC[C@]12CC[C@H]1S2>>CCCC1(S)C=CC1  263 ± 2  28 ± 2
CS(=O)C(C(=O)O)C(=O)O>>C[S+](O)/C=C(\[O-])O.O=C=O  92 ± 3  19 ± 3
CS(=O)C(C(=O)O)C(=O)O>>CS(=O)C=C(O)O.O=C=O  144 ± 3  27 ± 3
CS(=O)C(C(=O)O)C(=O)O>>C[S+](O)/C(C(=O)O)=C(\[O-])O  170 ± 3  -7 ± 3
CS(=O)C(C(=O)O)C(=O)O>>C[S+](/C=C(/[O-])O)OC(=O)O  180 ± 3  53 ± 3
CS(=O)C(C(=O)O)C(=O)O>>[CH2-][S+](O)C(C(=O)O)C(=O)O  225 ± 3  131 ± 3
CS(=O)C(C(=O)O)C(=O)O>>[CH2-][S+]1OC(O)(O)C1C(=O)O  264 ± 3  157 ± 3
C#C[C@H](N=N)[C@@](C)(CC)CO>>C=C=CC(C)(CC)CO.N#N  49 ± 3  -230 ± 3
C#C[C@H](N=N)[C@@](C)(CC)CO>>C=C1OC[C@](C)(CC)[C@H]1N=N  242 ± 3  -119 ± 3
C#C[C@H](N=N)[C@@](C)(CC)CO>>C#C/C(=N/N)C(C)(CC)CO  263 ± 3  -17 ± 3
C#C[C@H](N=N)[C@@](C)(CC)CO>>C=C1CC[C@@](C)(CO)[C@H]1N=N  329 ± 3  -127 ± 3
C#C[C@H](N=N)[C@@](C)(CC)CO>>CC[C@@]1(C)COC=C[C@@H]1N=N  368 ± 3  -121 ± 3
CON=C=C[C@H]1C[C@H]1C>>C=O.C[C@@H]1C[C@@H]1CC#N  76 ± 3  -199 ± 3